Computed reactions, easiest found (electronic energies, gas phase; from a machine-learned potential, ±0.6 kcal/mol)

From CNC(=O)C(N)S
- CNC(=O)C([NH3+])[S-]: ΔE = 12.7 kcal/mol; barrier 27.6 kcal/mol  ([1,3] hydrogen shift)
- C[NH2+]C(=O)C(N)[S-]: ΔE = 30.2 kcal/mol; barrier 31.4 kcal/mol  ([1,4] hydrogen shift)
- CN/C(O)=C(\N)S: ΔE = 19.6 kcal/mol; barrier 65.3 kcal/mol  ([1,3] hydrogen shift)
- COC(=N)C(N)S: ΔE = 20.2 kcal/mol; barrier 77.6 kcal/mol  ([1,3] shift of a group)

* * *

From C[C@@H]1O[C@]12CSCO2
- CC(=O)C1CSCO1: ΔE = -17.8 kcal/mol; barrier 54.2 kcal/mol
- CC(O)C1=CSCO1: ΔE = -8.2 kcal/mol; barrier 55.4 kcal/mol
- C=CC1(O)CSCO1: ΔE = -10.5 kcal/mol; barrier 61.2 kcal/mol
- CC1OCSCC1=O: ΔE = -17.4 kcal/mol; barrier 65.5 kcal/mol
- CC1O/C1=C\SCO: ΔE = 21.5 kcal/mol; barrier 77.0 kcal/mol

* * *

From C=C=C1[C@@H](CC)C[C@@H]1C=N
- CCC1C#CCN/C=C\C1: ΔE = 3.2 kcal/mol; barrier 45.1 kcal/mol  ([3,3] sigmatropic shift)
- CC#CC(CC)CC=C=N: ΔE = 0.1 kcal/mol; barrier 62.4 kcal/mol
- C=CC1=C(C=N)CC1CC: ΔE = -17.2 kcal/mol; barrier 83.5 kcal/mol  ([1,3] hydrogen shift)
- C=C[C@]12N=C[C@H]1C[C@@H]2CC: ΔE = -1.9 kcal/mol; barrier 94.2 kcal/mol